Easiest reactions found, calculated (electronic energies, gas phase; relative to the pair in contact; products in contact; closed-shell steps only; from a machine-learned potential, ±0.019 eV)

Reactions of C/C=C\C#N.[Br-]

| product | barrier (eV) | reaction energy (eV) |
|---|---|---|
| C/C=C/Br.[C-]#N | 3.30 | 2.01 |
| C.C#CC#N.[Br-] | 4.18 | 1.40 |
| CBr.[CH-]=CC#N | 4.87 | 3.33 |